Computed reactions, easiest found (gas phase, electronic energies; relative to separate molecules; machine-learned potential)

C=CC1=CC(=O)NC1=O.CS
- CSC/C=C1\CC(=O)NC1=O: activation energy 114 ± 3 kJ/mol; ΔE = -94 ± 3 kJ/mol
- C/C=C1/C(=O)NC(=O)C1SC: activation energy 116 ± 3 kJ/mol; ΔE = -103 ± 3 kJ/mol
- C=CC1(SC)CC(=O)NC1=O: activation energy 153 ± 9 kJ/mol; ΔE = -84 ± 3 kJ/mol